Calculated reaction path (gas phase, no zero-point energy; machine-learned potential, ±0.5 kcal/mol)

[SiH3]Cc1ccco1 → C1=CC2(C[SiH2]2)OC1

Reactant (Å):
Si -2.082 0.101 1.191
C -0.222 -0.105 1.395
C 0.516 -0.079 0.110
C 1.469 0.740 -0.405
C 1.757 0.251 -1.721
C 0.957 -0.823 -1.906
O 0.189 -1.041 -0.802
H -2.654 -1.037 0.450
H -2.363 1.353 0.461
H -2.709 0.167 2.527
H 0.151 0.704 2.024
H -0.029 -1.039 1.929
H 1.914 1.580 0.096
H 2.462 0.650 -2.429
H 0.815 -1.510 -2.718

Transition state (Å), 60.7 kcal/mol above it:
Si -1.449 0.188 0.764
C 0.094 -0.077 1.863
C 0.651 -0.145 0.495
C 1.133 0.836 -0.405
C 0.971 0.312 -1.668
C 0.237 -0.901 -1.477
O 0.532 -1.334 -0.172
H -0.960 -0.381 -1.065
H -1.937 1.569 0.924
H -2.471 -0.842 1.025
H 0.446 0.776 2.434
H 0.162 -1.010 2.410
H 1.462 1.823 -0.127
H 1.131 0.806 -2.610
H 0.170 -1.708 -2.192

Product (Å), at 36.4 kcal/mol:
Si -1.536 0.457 1.400
C 0.175 -0.076 1.877
C -0.037 -0.028 0.363
C 0.694 0.917 -0.503
C 0.944 0.330 -1.673
C 0.362 -1.053 -1.656
O 0.034 -1.283 -0.284
H -0.543 -1.113 -2.273
H -1.910 1.870 1.544
H -2.627 -0.506 1.584
H 0.903 0.617 2.278
H 0.284 -1.086 2.255
H 0.942 1.927 -0.212
H 1.436 0.769 -2.526
H 1.052 -1.833 -1.977

Changing bonds at start, saddle and product (Å; atoms numbered as listed): Si1-H8 1.47, 1.98, 4.12; Si1-C3 2.82, 2.14, 1.89; C6-H8 4.32, 1.37, 1.10


CC(C)(C)C[SiH3] → CC1(C)C[SiH2]C1.[H][H] (loss of hydrogen)

Reactant (Å):
Si 1.825 -0.971 1.250
C 1.172 0.174 -0.085
C -0.346 0.230 -0.337
C -1.078 0.726 0.908
C -0.873 -1.150 -0.723
C -0.614 1.202 -1.486
H 1.190 -0.722 2.561
H 1.608 -2.390 0.899
H 3.280 -0.753 1.395
H 1.531 1.183 0.147
H 1.675 -0.114 -1.015
H -0.667 1.680 1.247
H -2.137 0.875 0.692
H -1.001 0.015 1.730
H -0.363 -1.528 -1.611
H -0.730 -1.873 0.081
H -1.942 -1.103 -0.942
H -0.106 0.878 -2.396
H -0.256 2.203 -1.237
H -1.682 1.265 -1.696

Transition state (Å), 85.7 kcal/mol above it:
Si 1.262 -0.643 1.343
C 1.315 -0.011 -0.445
C -0.213 0.191 -0.543
C -0.587 0.457 0.929
C -0.887 -1.089 -1.029
C -0.609 1.356 -1.443
H 0.470 -0.764 2.872
H 1.196 -2.115 1.298
H 2.377 -0.034 2.094
H 1.827 0.954 -0.485
H 1.732 -0.654 -1.223
H -0.374 1.494 1.207
H -1.624 0.229 1.190
H -0.105 -0.252 2.111
H -0.578 -1.312 -2.051
H -0.623 -1.947 -0.407
H -1.972 -0.983 -1.014
H -0.288 1.172 -2.470
H -0.142 2.280 -1.103
H -1.690 1.500 -1.445

Product (Å), at 28.6 kcal/mol:
Si 1.195 -0.504 1.113
C 1.422 -0.055 -0.697
C -0.122 0.204 -0.762
C -0.427 0.375 0.766
C -0.829 -1.036 -1.295
C -0.494 1.420 -1.593
H -0.123 -0.919 4.249
H 1.081 -1.951 1.393
H 2.124 0.078 2.105
H 1.975 0.880 -0.808
H 1.797 -0.772 -1.424
H -0.378 1.427 1.054
H -1.382 -0.032 1.090
H -0.566 -0.428 3.910
H -0.542 -1.222 -2.331
H -0.574 -1.923 -0.712
H -1.911 -0.908 -1.256
H -0.204 1.279 -2.636
H 0.014 2.311 -1.221
H -1.570 1.600 -1.559

Bond lengths, start to saddle to product (Å; atoms in order): Si1-H7 1.48, 1.73, 3.43; C4-H14 1.09, 1.46, 3.25; Si1-C4 3.38, 2.19, 1.88; H7-H14 2.46, 1.08, 0.74